Partners for COCOCC1CC1: lowest calculated barriers found (gas phase, electronic energies; reactants and products apart; closed-shell steps only)

| partner | products | barrier (kcal/mol) | reaction energy (kcal/mol) |
|---|---|---|---|
| water | CO.OCOCC1CC1 | 82.2 ± 0.4 | +4.4 ± 0.4 |
| 1,3-butadiene | C/C=C\CC(OC)OCC1CC1 | 52.3 ± 2.1 | -22.9 ± 0.5 |
| formaldehyde oxide | C=O.COCOCC1CCO1 | 24.7 ± 0.4 | -86.4 ± 0.4 |
| hydrogen sulfide | COCOCCCCS | 69.8 ± 0.6 | -26.0 ± 0.6 |
| dimethylamine | CN(C)CC1CC1.COCO | 75.8 ± 0.8 | -5.1 ± 0.8 |
| dimethylborane | C=C1CC1.COC[OH+][BH-](C)C | 81.0 ± 0.8 | +17.3 ± 0.8 |
| ammonia | COCOCCCCN | 87.7 ± 2.1 | -17.9 ± 0.6 |
| formonitrile oxide | COC[O+](/C=N\[O-])CC1CC1 | 32.3 ± 0.8 | +30.4 ± 0.8 |
| nitrone | OCOCC1CC1.[CH]N(C)OC | 79.4 ± 0.8 | +28.6 ± 0.8 |
| hydrogen bromide | COCOCC(C)CBr | 46.3 ± 0.6 | -25.7 ± 0.7 |